Reactions found by calculation (gas phase, no zero-point energy; products apart; closed-shell steps only; from a machine-learned potential)

O[CH:2](/C([SiH3])=C\[OH:1])[F:3]>>O/[CH:2]=C(/[SiH3])C=[O:1].[FH:3]
broken O1–H4, C2–F3; formed F3–H4
barrier 27.3 ± 0.5 kcal/mol   reaction energy 1.6 ± 0.5 kcal/mol

F[CH:2](/C([SiH3])=C\[OH:1])[OH:3]>>F/[CH:2]=C(\[SiH3])C=[O:1].[OH2:3]
broken O1–H4, C2–O3; formed O3–H4
barrier 35.1 ± 0.5 kcal/mol   reaction energy 13.8 ± 0.5 kcal/mol

O/C=[C:1](/[SiH3:2])[CH:3](F)[OH:4]>>OC=[C:1]=[CH:3]F.[SiH3:2][OH:4]
broken C1–Si2, C3–O4; formed Si2–O4
barrier 57.2 ± 0.5 kcal/mol   reaction energy 22.3 ± 0.5 kcal/mol


CC(=O)[C:1]1(N=O)CN[O:2]1>>CC(=O)/[C:1](C[NH+]=[O:2])=N/[O-]
broken C1–O2
barrier 26.4 ± 2.1 kcal/mol   reaction energy -11.3 ± 0.6 kcal/mol

CC(=O)[C:1]1(N=[O:2])O[NH:4][CH2:3]1>>CC(=O)/[C:1](=N/[OH:2])O[N:4]=[CH2:3]
broken C1–C3, N4–H5; formed O2–H5
barrier 30.4 ± 0.6 kcal/mol   reaction energy -28.8 ± 0.6 kcal/mol

O=[C:2]([CH3:1])[C:3]1(N=[O:4])CNO1>>C1NO/[C:3]1=N\[OH:4].O=[C:2]=[CH2:1]
broken C1–H5, C2–C3; formed O4–H5
barrier 41.1 ± 0.7 kcal/mol   reaction energy 7.5 ± 0.6 kcal/mol


C[CH:1](/C=[CH:2]/ON)[CH2:3][OH:4]>>C/[CH:1]=C/[CH2:2]ON.[CH2:3]=[O:4]
broken C1–C3, O4–H5; formed C2–H5
barrier 50.9 ± 0.6 kcal/mol   reaction energy 23.0 ± 0.6 kcal/mol

C[CH:1](/C=[CH:2]/ON)[CH2:3][OH:4]>>C/[CH:1]=C\[CH2:2]ON.[CH2:3]=[O:4]
broken C1–C3, O4–H5; formed C2–H5
barrier 51.8 ± 0.6 kcal/mol   reaction energy 24.5 ± 0.6 kcal/mol

CC(C[OH:3])/[CH:1]=[CH:2]/ON>>C[C@@H]1C[O:3][C@@H:2](ON)[CH2:1]1
broken O3–H4; formed C1–H4, C2–O3
barrier 64.9 ± 0.6 kcal/mol   reaction energy -15.9 ± 0.6 kcal/mol

C[CH:1](/C=C/ON)[CH2:2][OH:3]>>C[C:1](/C=C/ON)=[CH2:2].[OH2:3]
broken C1–H4, C2–O3; formed O3–H4
barrier 74.4 ± 0.6 kcal/mol   reaction energy 7.4 ± 0.6 kcal/mol

CC(C[OH:3])/[CH:1]=[CH:2]/ON>>C[C@@H]1C[O:3][C@@H:1]1[CH2:2]ON
broken O3–H4; formed C1–O3, C2–H4
barrier 79.1 ± 0.6 kcal/mol   reaction energy 12.6 ± 0.6 kcal/mol

C[CH:1](/C=C/ON)[CH2:2][OH:3]>>C[CH2:1]/C=C/ON.[CH2:2]=[O:3]
broken C1–C2, O3–H4; formed C1–H4
barrier 92.0 ± 0.6 kcal/mol   reaction energy 21.3 ± 0.6 kcal/mol